Substituent effects on [R]CC=O with hydrogen sulfide (addition), calculated (gas phase, no zero-point energy; relative to separate molecules; lowest routes found; ±2 kJ/mol)

R = 4-chlorophenyl: O=CCc1ccc(Cl)cc1.S → OC(S)Cc1ccc(Cl)cc1

R,barrier relative to R = H / kJ/mol,reaction energy / kJ/mol
4-chlorophenyl,+1,-53
methoxycarbonyl,+2,-56
carbamoyl,+7,-52
H,0,-49
4-aminophenyl,-3,-50
silyl,-17,-39
(R = H: 151 kJ/mol)